Calculated barriers (gas phase, no zero-point energy; closed-shell steps only; from a machine-learned potential)

C=C(NO)[SiH2]C

| product | barrier (eV) | kind |
|---|---|---|
| C=C=N.C[SiH2]O | 1.84 ± 0.02 |  |
| C[SiH2]C(=N)CO | 2.30 ± 0.02 | [1,3] shift of a group |
| C[SiH2]/C(C)=N\O | 2.35 ± 0.02 | [1,3] hydrogen shift |
| C[SiH2]C1(O)CN1 | 2.61 ± 0.09 |  |
| C=C=NO.C[SiH3] | 3.69 ± 0.02 |  |